Easiest reactions found, calculated (gas phase, electronic energies; relative to the pair in contact; products in contact; closed-shell steps only)

NCCC(=O)O.[NH4+]

| product | barrier (kcal/mol) | reaction energy (kcal/mol) | kind |
|---|---|---|---|
| N.[NH3+]CCC(=O)O | 1.9 ± 0.5 | +0.5 ± 0.5 | hydrogen transfer between molecules |
| NC([NH3+])CC(=O)O.[H][H] | 61.5 ± 0.5 | +32.0 ± 0.5 |  |

C=[O+]C.CC#CCC(=O)O

| product | barrier (kcal/mol) | reaction energy (kcal/mol) | kind |
|---|---|---|---|
| C[OH+]CC(C)=C=CC(=O)O | 9.1 ± 0.5 | -23.1 ± 0.4 | addition |
| C=O.CC#CCC(=[OH+])OC | 50.6 ± 0.4 | -0.3 ± 0.5 | substitution at carbon |

CC#[O+].O=C(O)CC(=O)O

| product | barrier (kcal/mol) | reaction energy (kcal/mol) | kind |
|---|---|---|---|
| C=C=O.O=C(O)CC(O)=[OH+] | 23.6 ± 0.4 | +17.2 ± 0.4 | hydrogen transfer between molecules |
| CC(=[OH+])O/C(O)=C\C(=O)O | 33.5 ± 0.4 | +20.4 ± 0.4 | addition |
| CC(=O)OC(=[OH+])C=C(O)O | 58.5 ± 0.4 | +1.4 ± 0.4 | addition |

CC(C)CC(=O)O.[Cl-]

| product | barrier (kcal/mol) | reaction energy (kcal/mol) | kind |
|---|---|---|---|
| CC(C)C.O=C=O.[Cl-] | 58.5 ± 0.6 | +7.5 ± 0.6 | loss of carbon dioxide |
| C=C([O-])O.CC(C)Cl | 106.9 ± 0.6 | +56.5 ± 0.6 | substitution at carbon |

CC#[O+].O=C(O)Cc1ccc(Cl)cc1

| product | barrier (kcal/mol) | reaction energy (kcal/mol) | kind |
|---|---|---|---|
| CC(=O)OC(=[OH+])Cc1ccc(Cl)cc1 | 1.3 ± 1.0 | -1.6 ± 1.0 | addition |
| CC(=O)O.[O+]#CCc1ccc(Cl)cc1 | 24.7 ± 1.0 | +3.7 ± 1.0 | substitution at oxygen |

CS(=O)(=O)CC(=O)O.[Br-]

| product | barrier (kcal/mol) | reaction energy (kcal/mol) | kind |
|---|---|---|---|
| CBr.O=C(O)CS(=O)[O-] | 43.4 ± 0.6 | +28.2 ± 0.7 | substitution at carbon |
| CS(=O)O.O=C([O-])CBr | 44.0 ± 0.7 | +22.9 ± 0.7 |  |
| CS(=O)([O-])=CC(=O)Br.O | 71.1 ± 0.7 | +31.2 ± 0.7 |  |

O=C(O)CC1CC1.[Br-]

| product | barrier (kcal/mol) | reaction energy (kcal/mol) | kind |
|---|---|---|---|
| BrCC1CC1.O=[C-]O | 76.7 ± 0.6 | +71.6 ± 0.7 | substitution at carbon |
| O=C(O)C[CH-]CCBr | 82.5 ± 2.1 | +68.4 ± 0.7 |  |

C=[O+]C.O=C(O)Cc1cccs1

| product | barrier (kcal/mol) | reaction energy (kcal/mol) | kind |
|---|---|---|---|
| C=O.C[s+]1cccc1CC(=O)O | 49.3 ± 0.8 | +0.9 ± 0.8 | substitution at carbon |
| C.O=COC(=[OH+])Cc1cccs1 | 69.6 ± 0.8 | +1.1 ± 0.8 |  |